Calculated relative energies of isomers, kJ/mol (gas phase, no zero-point energy; best shapes found; from a machine-learned potential)

CC(=O)OC1CCCS1  0
CS/C=C/COC(C)=O  86 ± 3
C=CC(OC(C)=O)SC  88 ± 3
C=C1O[C@@H](C)[C@@H](SC)O1  139 ± 3
C=C1OCCC(SC)O1  160 ± 3

NN=C=O  0
O=C1NN1  84 ± 1
N=C=NO  131 ± 1
OC1=NN1  152 ± 1

COC1=CC2CC2=CC1  0
C#CC/C=C/C(=C)OC  13 ± 2
C=C(/C=C/C1C=C1)OC  90 ± 2

CCC[C@H](Cl)[C@@H](C)C(=O)F  0
CC[C@H]1C[C@@H](C)[C@](F)(Cl)O1  30 ± 3
CC/C=C/[C@@H](C)[C@](O)(F)Cl  76 ± 3